Calculated relative energies of isomers, kcal/mol (gas phase, electronic energies; best shapes found; from a machine-learned potential, ±0.6 kcal/mol)

C[C@@H]1C[C@H]2N[C@H]2[C@@H]1CO  0.0
C=CC/C=N/CCCO  8.4
OCC[C@H]1[C@H]2CCCN12  9.3
C=CC[C@H]1N[C@H]1CCO  16.1
C[C@@H]1C[C@@H]2[C@H](CCO)N12  29.0
C=CC/C=[NH+]\[CH-]CCO  38.8
C=CC/C=[NH+]/[CH-]CCO  40.9

CC(=O)NCC(=N)CO  0.0
CC(=O)N/C=N/CCO  0.7
CC(=O)/N=C/C(N)CO  12.3
CC(=O)N[C@H]1N[C@H]1CO  15.1
CC(=N)OC(C=N)CO  22.6
C/C([O-])=N/[C@H]1[NH2+][C@H]1CO  44.9

COC1=C(O)CC1=S  0.0
C=C(O)C(=C=S)OC  10.7
C=C1OC(S)=C1OC  24.3

NC(CBr)C(=O)Cl  0.0
NC(Cl)C(=O)CBr  3.8
NC(Cl)/C(O)=C\Br  16.4

C=C=C(C)C(=C)CC=O  0.0
C#C/C(C)=C(/C)CC=O  0.5
C#C/C(C)=C(\C)CC=O  1.0
C#CC1(C)OCCC1=C  6.9
C=C1CCOC12C=C2C  16.6
C#CC(C)(O)C(=C)C=C  17.4
C#CCCOC(C)=C=C  34.3

N=CC(N)B(O)O  0.0
N[C@H]1N[C@@H]1B(O)O  12.7
[NH2+]=CNC=[B-](O)O  21.4